Computed reactions, easiest found (gas phase, electronic energies; relative to separate molecules; closed-shell steps only; ±0.8 kcal/mol)

Start: CC(=N)CCO.COCNN
→ COCN(N)C(C)(N)CCO: barrier 41.7 kcal/mol; reaction energy -11.0 kcal/mol